Computed reactions and their energies (electronic energies, gas phase; reactants and products apart; closed-shell steps only; from a machine-learned potential, ±0.6 kcal/mol)

reaction, reaction energy (kcal/mol)
CC(C)CCC(C)F >> C=CCCC(C)C.F  +17.3
CC(C)CCC(C)F >> C/C=C/CC(C)C.F  +14.7
C=NOC.CC1=C(Cl)C1S >> C=C1[C@H](S)[C@@]1(Cl)N(C)OC  -20.1
C=NOC.CC1=C(Cl)C1S >> CONCSC1C(C)=C1Cl  -11.7